Lowest calculated barriers found (gas phase, no zero-point energy; products apart; machine-learned potential, ±0.6 kcal/mol)

Reactant: C/C(Br)=C(C)/C=C\O
Product: C/C(=C/C=O)C(C)Br
Barrier: 27 kcal/mol
Reaction energy: -8 kcal/mol

Reactant: C/C(Br)=C(C)/C=C\O
Product: C/C(=C\C=O)C(C)Br
Barrier: 56 kcal/mol
Reaction energy: -9 kcal/mol

Reactant: C/C(Br)=C(C)/C=C\O
Product: Br.C=C=C(C)/C=C\O
Barrier: 62 kcal/mol
Reaction energy: 30 kcal/mol

Reactant: C/C(Br)=C(C)/C=C\O
Product: C.CC(Br)=C=CC=O
Barrier: 78 kcal/mol
Reaction energy: 26 kcal/mol

Reactant: C/C(Br)=C(C)/C=C\O
Product: C=C(Br)/C(C)=C/CO
Barrier: 93 kcal/mol
Reaction energy: 7 kcal/mol